Ring opening, calculated (gas phase, electronic energies; from a machine-learned potential)

reaction energy in kJ/mol
CN1CC(F)=N1>>C=C(F)/N=N/C  -27 ± 2
C#CC1=CNC1C>>C#C/C(C=N)=C/C  -66 ± 2
C=C1C(O)=C(CN)C1C>>C=C=C(O)/C(=C/C)CN  51 ± 3
CC1=C(C)OC(C)(C)N1>>CC(C)=[NH+]/C(C)=C(/C)[O-]  65 ± 3
S=NC1(CCl)CCN=N1>>N#[N+]CC/C(CCl)=N\[S-]  28 ± 9
CC(F)N1CN1CO>>C=[N+]([N-]CO)C(C)F  30 ± 2
CC1=C(P)C(C)C1>>C=C(C)/C(P)=C/C  -13 ± 2
CN(C)C/C(C=O)=C1\OCS1>>C=[S+]/C([O-])=C(\C=O)CN(C)C  67 ± 3
C1=CC2(CON2)NCN=1>>[NH-]OCC1=CC#[N+]CN1  44 ± 9
C=C1C=C2N(C=O)CN12>>C=C1C=C(/N=C\[O-])[N+]1=C  -115 ± 3
C[C@@]12C=C[C@@H]1CO2>>CC1=CC=CCO1  -152 ± 1
N[C@@]12O[C@@H](F)[C@@H]1C=C2C(=O)Cl>>NC1=C(C(=O)Cl)C=CC(F)O1  -194 ± 3
CS[C@@H]1N[C@@]1(O)S>>CS/C=[NH+]\[C-](O)S  104 ± 2
N=C1CCC2=C1SC2>>C=C1CCC(=N)C1=S  -53 ± 2